Computed reactions, easiest found (gas phase, electronic energies; products apart; closed-shell steps only; machine-learned potential)

C[Se](=O)CCBr

| product | barrier (kcal/mol) | reaction energy (kcal/mol) |
|---|---|---|
| C=CBr.C[Se]O | 26.7 ± 0.4 | 4.5 ± 0.4 |
| C[Se+](O)[CH-]CBr | 39.0 ± 0.5 | 16.5 ± 0.5 |
| [CH2-][Se+](O)CCBr | 41.5 ± 0.5 | 19.5 ± 0.5 |
| C=C.C[Se](=O)Br | 51.2 ± 0.5 | 10.3 ± 0.5 |

---

CCCC[Se](C)=O

| product | barrier (kcal/mol) | reaction energy (kcal/mol) |
|---|---|---|
| [CH2-][Se+](O)CCCC | 42.1 ± 0.5 | 19.3 ± 0.5 |
| CCC[CH-][Se+](C)O | 43.3 ± 0.5 | 19.8 ± 0.5 |
| [CH2-][Se+](C)OCCC | 86.1 ± 0.5 | 27.9 ± 0.5 |

---

C[Se](=O)CCc1ccc(F)cc1

| product | barrier (kcal/mol) | reaction energy (kcal/mol) |
|---|---|---|
| C=Cc1ccc(F)cc1.C[Se]O | 26.7 ± 0.9 | 1.7 ± 0.8 |

---

C[Se](=O)CCS(C)(=O)=O

| product | barrier (kcal/mol) | reaction energy (kcal/mol) |
|---|---|---|
| C=CS(C)(=O)=O.C[Se]O | 52.2 ± 0.7 | 5.9 ± 0.6 |
| C[Se]CCS(=O)(=O)CO | 62.9 ± 0.8 | -23.6 ± 0.6 |
| C=S(=O)(O)CC[Se](C)=O | 65.7 ± 0.6 | 46.9 ± 0.6 |
| CS(=O)OCC[Se](C)=O | 77.4 ± 0.6 | 13.8 ± 0.6 |

---

C[Se](=O)CCOC(F)(F)F

| product | barrier (kcal/mol) | reaction energy (kcal/mol) |
|---|---|---|
| [CH2-][Se+](O)CCOC(F)(F)F | 43.1 ± 0.7 | 20.1 ± 0.7 |
| [CH2-][Se+](C)OCOC(F)(F)F | 86.0 ± 0.7 | 21.2 ± 0.7 |
| C[SeH].O=CCOC(F)(F)F | 105.4 ± 1.1 | -9.7 ± 0.8 |
| C[Se]CC(O)OC(F)(F)F | 118.5 ± 0.8 | -33.8 ± 0.7 |

---

C[Se](=O)CCc1ccc(N)cc1

| product | barrier (kcal/mol) | reaction energy (kcal/mol) |
|---|---|---|
| C=Cc1ccc(N)cc1.C[Se]O | 26.6 ± 0.8 | 1.4 ± 0.8 |

---

C[Se](=O)CCOc1ccccc1

| product | barrier (kcal/mol) | reaction energy (kcal/mol) |
|---|---|---|
| C=COc1ccccc1.C[Se]O | 72.3 ± 0.9 | 1.7 ± 0.8 |